Calculated barriers (gas phase, electronic energies; relative to separate molecules; closed-shell steps only)

C=COC.CC(=C=O)C1CO1

| product | barrier (kcal/mol) | kind |
|---|---|---|
| CO[C@@H]1CC(=O)[C@]1(C)[C@H]1CO1 | 20.3 ± 0.4 | [2+2] cycloaddition |

C=CC(=C)C.N#CCCC=C=O

| product | barrier (kcal/mol) | kind |
|---|---|---|
| CC1=CCN=C(CCC=C=O)C1 | 33.2 ± 0.8 | [4+2] cycloaddition |
| C=CC(=C)C/N=C/CCC=C=O | 47.6 ± 0.8 | addition |

COC(=O)C(N)=O

| product | barrier (kcal/mol) | kind |
|---|---|---|
| COC(=O)C(=N)O | 49.9 ± 0.5 | [1,3] hydrogen shift |
| COC(=[NH2+])C(=O)[O-] | 61.1 ± 0.5 | [1,4] shift of a group |
| COC1(O)NC1=O | 62.6 ± 0.5 |  |

C=CC(=C=O)CCC(=O)O

| product | barrier (kcal/mol) | kind |
|---|---|---|
| C=CC(=C)C(=O)OC(=C)O | 53.1 ± 0.4 | [3,3] sigmatropic shift |
| CC1OC(O)=CCC1=C=O | 55.0 ± 0.5 |  |
| C=CC1CC=C(O)OC1=O | 56.6 ± 0.4 |  |
| O=C=C1CCOC(=O)CC1 | 61.5 ± 0.5 |  |
| O=C1OC2(O)CC=C1CC2 | 62.8 ± 0.4 |  |
| O=C1C2=CCOC1(O)CC2 | 69.2 ± 0.5 |  |
| C=CC(=C=O)C1CC1(O)O | 89.2 ± 0.5 |  |

C=CNC(C)/C=C\N

| product | barrier (kcal/mol) | kind |
|---|---|---|
| C/C=C/C=N.C=CN | 33.4 ± 0.6 |  |
| C[C@@H]1C[C@@H](N)CC=N1 | 65.5 ± 0.6 |  |

CC(=C=O)c1ccc(N)cc1

| product | barrier (kcal/mol) | kind |
|---|---|---|
| CC(=C=O)C1=CCC(=N)C=C1 | 82.4 ± 0.8 | hydrogen shift |
| C[C@@]12C(=O)[C@H]3C(N)=CC=C1[C@H]32 | 90.3 ± 0.8 |  |
| CC1=C2[C@@H]3[C@H](C1=O)C(N)=C[C@H]23 | 99.4 ± 2.1 |  |